Calculated barriers (gas phase, no zero-point energy; relative to separate molecules; closed-shell steps only)

reaction, barrier (kcal/mol)
CC(=S)SN=O.N=C(N)CS >> C.N=C(CS)NC(=S)SN=O  85.9 ± 0.8
C=C1CC=C(C)N=N1 >> C=C1C=CC(C)=NN1  47.8 ± 0.6
C=C1CC=C(C)N=N1 >> CC1=CCC2=[N+](C2)[N-]1  55.3 ± 0.6
C=C1CC=C(C)N=N1 >> C=C1C2CC(C)=NN12  56.2 ± 0.6
C=C1CC=C(C)N=N1 >> CC1=NN=C2CC1C2  58.5 ± 0.7
C=C1CC=C(C)N=N1 >> C=C1C=CC2(C)NN12  75.6 ± 2.1
C=C1CC=C(C)N=N1 >> CC1=CCC2=NN1C2  78.0 ± 0.6